Easiest reactions found, calculated (gas phase, no zero-point energy; reactants and products apart; closed-shell steps only; ±0.6 kcal/mol)

C/N=C1/CCN1.CSNC#CN
  CNC1(C(N)=C=NSC)CCN1   energy change -28.9 kcal/mol, Ea = 13.1 kcal/mol
  CNC1(C(=C=N)NSC)CCN1   energy change -24.5 kcal/mol, Ea = 19.6 kcal/mol


CC(C)CN=C=CCl
  C=C(C)C.N#CCCl   energy change -7.2 kcal/mol, Ea = 39.7 kcal/mol
  C=CC.C=N/C=C/Cl   energy change +16.1 kcal/mol, Ea = 52.2 kcal/mol
  C#C/N=C/C(C)C.Cl   energy change +20.4 kcal/mol, Ea = 69.5 kcal/mol
  C#C/N=C\C(C)C.Cl   energy change +20.9 kcal/mol, Ea = 69.8 kcal/mol
  C[C@H]1C[C@@H]2[C@@H](Cl)N2C1   energy change -12.2 kcal/mol, Ea = 72.4 kcal/mol
  CC1CN=C(CCl)C1   energy change -33.0 kcal/mol, Ea = 73.5 kcal/mol
  CC(C)CNC#CCl   energy change +17.4 kcal/mol, Ea = 93.8 kcal/mol


CC1=C[SiH2]CC(C)=C1C
  CC1=C(C)[C@]2(C)C[Si@@H]2C1   energy change +15.3 kcal/mol, Ea = 59.6 kcal/mol
  CC1=C(C)[C@H]2[SiH2][C@H]2[C@H]1C   energy change +16.8 kcal/mol, Ea = 60.3 kcal/mol
  C=C1C[SiH2]CC(C)=C1C   energy change +1.3 kcal/mol, Ea = 60.7 kcal/mol
  C=C1[C@H]2[SiH2]C[C@H](C)[C@@]12C   energy change +20.3 kcal/mol, Ea = 95.1 kcal/mol


CC1(OCN)OP1
  C/C(OCN)=[PH+]\[O-]   energy change +3.3 kcal/mol, Ea = 20.2 kcal/mol
  C/C(OCN)=[O+]/[PH-]   energy change +25.9 kcal/mol, Ea = 31.9 kcal/mol
  CC(=O)POCN   energy change -16.6 kcal/mol, Ea = 52.6 kcal/mol


O=C(O)/C=C(/O)C#CS
  OC(=C=C=S)C=C(O)O   energy change -0.5 kcal/mol, Ea = 17.6 kcal/mol
  OC1=C=C(S)OC(O)=C1   energy change +16.8 kcal/mol, Ea = 23.8 kcal/mol
  O=C(O)CC(=O)C#CS   energy change -3.9 kcal/mol, Ea = 55.7 kcal/mol
  C=C(O)C#CS.O=C=O   energy change -2.1 kcal/mol, Ea = 63.5 kcal/mol


C=C(C)P(CC)/N=C\C(C)N
  C=C1C[C@H]([C@H](C)N)NP1CC   energy change -17.1 kcal/mol, Ea = 88.5 kcal/mol